Computed reactions, easiest found (electronic energies, gas phase; reactants and products apart; from a machine-learned potential, ±0.03 eV)

reactant: CC(=O)C(F)=S.N=C1CCNN1
product: CC(O)(NC1=CCNN1)C(F)=S
barrier: 1.05 eV
reaction energy: -0.21 eV

* * *

reactant: C/C=C(\Cl)C(O)(F)CC
product: C/C=C(\Cl)C(=O)CC.F
barrier: 1.95 eV
reaction energy: 0.30 eV

reactant: C/C=C(\Cl)C(O)(F)CC
product: C/C=C\Cl.CCC(=O)F
barrier: 3.50 eV
reaction energy: 0.25 eV